Lowest calculated barriers found (electronic energies, gas phase; relative to the pair in contact; products in contact; ±0.6 kcal/mol)

**C[C@H](Cl)[C@H]1CO1.O=[N+]=O**

| product | barrier (kcal/mol) | reaction energy (kcal/mol) |
|---|---|---|
| C[C+](Cl)C1CO1.O=[NH+][O-] | 24.3 | -9.6 |

**CC(Cl)CO.O=[N+]=O**

| product | barrier (kcal/mol) | reaction energy (kcal/mol) |
|---|---|---|
| CC(Cl)CO[N+](=O)O | 24.8 | 4.5 |

**C=[OH+].ClCCOc1ccccc1**

| product | barrier (kcal/mol) | reaction energy (kcal/mol) |
|---|---|---|
| C=O.ClCC[OH+]c1ccccc1 | 4.9 | -12.1 |